[1,2] hydrogen shift, calculated (gas phase, electronic energies; closed-shell steps only)

(barrier, reaction energy; kcal/mol)
- C=CC/C=[O+]/C → [CH2+]/C=C/COC: 23.0 ± 0.2, +18.2 ± 0.3
- COC1(N)CC=NN1 → COC1(N)C[C]NN1: 76.9 ± 0.6, +39.1 ± 0.6
- CSC1=CCBO1 → C/[S+]=C1/C=C[BH2-]O1: 26.5 ± 0.5, +16.1 ± 0.5
- CC1CCC(C(=O)Cl)=N1 → CC1=[NH+]/C(=C(/[O-])Cl)CC1: 63.7 ± 0.7, +14.9 ± 0.6
- CC1(N)CCN/C1=N\N → CC1(N)CCN/C1=[NH+]\[NH-]: 64.5 ± 0.7, +27.6 ± 0.6
- CCSBr → C[CH-][SH+]Br: 60.5 ± 0.3, +30.4 ± 0.3
- CC1=CC(C=O)C(=O)N1 → CC1=[NH+]C([O-])=C(C=O)C1: 43.1 ± 0.6, +16.6 ± 0.6
- Cc1[c-][nH+]c(N)o1 → Cc1cnc(N)o1: 40.4 ± 0.5, -49.4 ± 0.5
- CCC1=C(O)C(=O)NC1 → CCC1C=[NH+]C([O-])=C1O: 57.1 ± 0.7, +45.8 ± 0.7
- CCOCN=S → CCO/C=[NH+]/[S-]: 44.2 ± 2.0, -14.6 ± 2.0